Easiest reactions found, calculated (gas phase, electronic energies; products apart)

product, barrier, reaction energy (eV)

C=N/C(C=O)=C(/O)C(C)C
C=N/C(=C/O)C(=O)C(C)C	0.13 ± 0.03	-0.11 ± 0.03  ([1,5] hydrogen shift)
C/N=C(/C=O)C(O)=C(C)C	1.76 ± 0.03	0.29 ± 0.03  ([1,5] hydrogen shift)
CC(C)C1(O)CN=C1C=O	1.81 ± 0.03	0.67 ± 0.03  (ring closure (ring of 4))
CN=C=C(O)C(C)C.[C-]#[O+]	2.54 ± 0.03	1.07 ± 0.03  (loss of carbon monoxide)
C/C=C(O)/C(C=O)=N\CC	3.00 ± 0.03	0.28 ± 0.03  ([1,5] shift of a group)
C=N[C@]1(C=O)[C@H](O)C1(C)C	3.61 ± 0.03	0.88 ± 0.03
C/N=C(\C=O)[C@]1(O)C[C@@H]1C	3.72 ± 0.09	0.98 ± 0.03
C=NC(=C=C(C)C)C=O.O	4.01 ± 0.03	1.53 ± 0.03  (loss of water)
C=[N+]1C[C@H](C)[C@H](O)/C1=C/[O-]	4.02 ± 0.09	0.46 ± 0.03


CC1(N)NCC=C1Cl
CC1=NCC=C1Cl.N	2.38 ± 0.02	0.14 ± 0.02  (loss of ammonia)
C=C1NCC=C1Cl.N	3.03 ± 0.02	0.56 ± 0.02  (loss of ammonia)
C=C(N)/C(Cl)=C\CN	3.07 ± 0.02	0.55 ± 0.02
C.Nc1[nH]ccc1Cl	3.13 ± 0.02	-0.11 ± 0.02  (loss of methane)
C[C@]12NCC[C@@]1(Cl)N2	3.39 ± 0.02	0.40 ± 0.02


C=C(OC)ON(CC)CF
CC/N=C\F.COC(C)=O	0.95 ± 0.03	-2.29 ± 0.03
C/C=N/CF.COC(C)=O	0.96 ± 0.03	-2.23 ± 0.03
CCN(CF)CC(=O)OC	1.17 ± 0.09	-2.64 ± 0.03  ([1,3] shift of a group)
C/C=N\CF.COC(C)=O	1.19 ± 0.03	-2.02 ± 0.03